Calculated relative energies of isomers, eV (gas phase, no zero-point energy; best shapes found; ±0.03 eV)

| isomer | energy |
|---|---|
| C[C@@]1(O)CC/C(=N\O)[C@H]1Cl | 0.00 |
| CC(=O)CC/C(CCl)=N\O | 0.14 |
| CC/C(=N\O)C(Cl)C(C)=O | 0.31 |
| C[C@@]1(O)CC/C(=[NH+]\[O-])[C@H]1Cl | 0.47 |
| CC1(O)CCC(NO)=C1Cl | 0.48 |
| CC(=O)CC/C(=C\Cl)NO | 0.76 |

---

| isomer | energy |
|---|---|
| CC(C)(S)CC=N | 0.00 |
| CC(=S)CC(C)N | 0.02 |
| C[C@]1(S)C[C@H](N)C1 | 0.34 |
| N[C@H]1C[C@H](CS)C1 | 0.47 |